Calculated reaction path (gas phase, no zero-point energy; ±0.8 kcal/mol)

NC(=O)/C=C/Cc1ccccc1 → C=CCc1ccccc1.N=C=O (loss of isocyanic acid)

Reactant (Å):
C -0.411 2.204 -1.193
C -0.592 0.883 -1.135
C -1.461 3.216 -0.912
N -2.513 2.807 -0.139
O -1.396 4.339 -1.377
C 0.470 -0.132 -1.434
C 0.718 -1.012 -0.231
C 0.177 -2.293 -0.153
C 0.378 -3.082 0.976
C 1.126 -2.594 2.040
C 1.671 -1.316 1.972
C 1.464 -0.530 0.845
H 0.531 2.625 -1.519
H -1.560 0.483 -0.851
H -2.397 2.025 0.479
H -3.153 3.527 0.143
H 1.389 0.376 -1.727
H 0.154 -0.755 -2.273
H -0.402 -2.678 -0.984
H -0.046 -4.074 1.021
H 1.288 -3.207 2.915
H 2.257 -0.932 2.795
H 1.884 0.467 0.796

Transition state (Å), 77.4 kcal/mol above it:
C -0.490 2.238 -0.768
C -0.607 0.902 -1.001
C -1.802 3.217 -1.062
N -2.511 3.072 0.041
O -1.828 3.842 -2.090
C 0.511 -0.023 -1.346
C 0.733 -0.997 -0.210
C 0.130 -2.252 -0.214
C 0.303 -3.121 0.859
C 1.082 -2.740 1.946
C 1.687 -1.487 1.956
C 1.509 -0.620 0.884
H 0.474 2.719 -0.886
H -1.589 0.455 -0.869
H -1.170 2.434 0.269
H -3.365 3.625 0.081
H 1.418 0.547 -1.546
H 0.247 -0.573 -2.251
H -0.474 -2.554 -1.060
H -0.167 -4.094 0.844
H 1.218 -3.414 2.778
H 2.296 -1.185 2.795
H 1.976 0.356 0.897

Product (Å), at 16.4 kcal/mol:
C 0.203 2.423 -0.364
C -0.344 1.210 -0.408
C -2.680 3.712 -1.627
N -3.241 3.220 -0.668
O -2.025 4.101 -2.505
C 0.301 0.020 -1.052
C 0.630 -1.071 -0.058
C 0.196 -2.380 -0.253
C 0.523 -3.383 0.654
C 1.290 -3.086 1.774
C 1.727 -1.781 1.981
C 1.396 -0.782 1.073
H 1.164 2.620 -0.822
H -1.309 1.045 0.060
H -0.295 3.248 0.124
H -4.184 3.457 -0.414
H 1.212 0.343 -1.559
H -0.361 -0.393 -1.816
H -0.402 -2.616 -1.125
H 0.177 -4.394 0.486
H 1.547 -3.863 2.479
H 2.323 -1.541 2.850
H 1.726 0.234 1.242

Changing bonds at start, saddle and product (Å; atoms numbered as listed): C1-C3 1.49, 1.66, 3.40; N4-H15 1.00, 1.50, 3.05; C1-H15 2.60, 1.26, 1.08